Calculated reaction path (electronic energies, gas phase; ±2 kJ/mol)

CC1=CCONO1 → C=CC(C)=O.N=O (retro-[4+2] cycloaddition)

Reactant (Å):
C 2.052 0.305 0.629
C 0.642 0.193 0.168
C -0.188 -0.834 0.356
C -1.532 -0.864 -0.298
O -1.607 0.180 -1.265
N -1.181 1.347 -0.582
O 0.258 1.305 -0.537
H 2.712 0.462 -0.224
H 2.352 -0.605 1.141
H 2.167 1.154 1.302
H 0.138 -1.677 0.945
H -1.674 -1.779 -0.870
H -2.350 -0.765 0.421
H -1.313 2.056 -1.299

Transition state (Å), 90 kJ/mol above it:
C 1.978 0.322 0.766
C 0.486 0.314 0.555
C -0.194 -0.909 0.330
C -1.546 -0.836 -0.068
O -1.273 -0.043 -1.551
N -1.406 1.213 -1.358
O -0.132 1.400 0.472
H 2.470 0.624 -0.159
H 2.348 -0.659 1.054
H 2.232 1.050 1.531
H 0.372 -1.817 0.178
H -2.044 -1.750 -0.360
H -2.176 -0.083 0.388
H -0.639 1.652 -1.891

Product (Å), at -25 kJ/mol:
C 1.822 0.311 0.161
C 0.356 0.237 0.479
C -0.269 -1.112 0.408
C -1.531 -1.312 0.789
O -0.268 0.995 -2.157
N -1.038 1.899 -1.918
O -0.287 1.219 0.807
H 2.012 -0.158 -0.804
H 2.382 -0.244 0.913
H 2.152 1.344 0.146
H 0.343 -1.926 0.041
H -1.987 -2.289 0.741
H -2.123 -0.484 1.154
H -1.090 1.999 -0.873

Changing bonds at start, saddle and product (Å; atoms numbered as listed): C4-O5 1.43, 1.70, 3.95; N6-O7 1.44, 2.24, 2.91